Calculated start, saddle point and product (gas phase, no zero-point energy; machine-learned potential, ±3 kJ/mol)

C=C1CCN(CC)C1=O → C/C=[N+]1/CCC(C)=C1[O-] ([1,5] hydrogen shift)

20
reactant, positions in Å
C -3.10 -0.00 -0.42
C -1.82 -0.32 -0.30
C -1.18 -1.58 0.21
C 0.31 -1.20 0.38
N 0.45 0.04 -0.36
C 1.72 0.71 -0.51
C 2.21 1.35 0.78
C -0.73 0.63 -0.69
O -0.86 1.73 -1.21
H -3.37 0.97 -0.82
H -3.89 -0.68 -0.13
H -1.62 -1.92 1.14
H -1.27 -2.38 -0.53
H 0.55 -1.05 1.44
H 0.98 -1.96 -0.01
H 2.44 -0.02 -0.88
H 1.57 1.47 -1.28
H 1.50 2.11 1.11
H 3.17 1.82 0.62
H 2.32 0.61 1.57

20
transition state, 312 kJ/mol above the reactant
C -1.47 0.04 -1.07
C -1.58 -0.35 0.31
C -1.05 -1.73 0.65
C 0.44 -1.44 0.94
N 0.57 0.03 0.84
C 1.15 0.48 -0.32
C 1.42 1.94 -0.52
C -0.79 0.63 1.05
O -0.96 1.72 1.51
H -1.84 1.03 -1.33
H -1.75 -0.72 -1.80
H -1.55 -2.16 1.52
H -1.17 -2.41 -0.18
H 0.76 -1.75 1.94
H 1.10 -1.90 0.21
H 1.85 -0.22 -0.76
H -0.21 0.18 -1.22
H 0.55 2.54 -0.26
H 1.69 2.13 -1.55
H 2.24 2.27 0.12

20
product, 128 kJ/mol relative to the reactant
C -2.77 -0.19 -0.88
C -1.36 -0.38 -0.44
C -0.72 -1.72 -0.36
C 0.68 -1.42 0.18
N 0.76 0.05 0.27
C 1.85 0.63 0.64
C 2.07 2.09 0.79
C -0.54 0.68 -0.11
O -0.67 1.91 -0.06
H -3.02 0.87 -0.87
H -3.46 -0.72 -0.23
H -1.25 -2.40 0.30
H -0.66 -2.21 -1.34
H 0.83 -1.83 1.18
H 1.48 -1.77 -0.47
H 2.67 -0.04 0.87
H -2.93 -0.57 -1.89
H 1.17 2.65 0.54
H 2.90 2.39 0.16
H 2.36 2.30 1.82

Bond lengths, start to saddle to product (Å; atoms in order): C6-H17 1.09, 1.66, 5.54; C1-H17 4.98, 1.27, 1.09


CCCC(/C=C/[SiH3])CC#N → CCC[C@H](CC#N)[C@@H]1C[SiH2]1

25
reactant, positions in Å
C -0.54 -0.12 3.70
C -1.08 0.03 2.28
C 0.00 -0.19 1.23
C -0.45 0.05 -0.21
C 0.73 -0.01 -1.14
C 1.18 1.01 -1.89
Si 2.65 0.85 -3.01
C -1.50 -0.99 -0.63
C -2.02 -0.73 -1.97
N -2.43 -0.50 -3.03
H -1.32 0.06 4.44
H 0.27 0.58 3.88
H -0.15 -1.13 3.85
H -1.91 -0.67 2.13
H -1.50 1.03 2.15
H 0.40 -1.21 1.32
H 0.83 0.48 1.44
H -0.89 1.05 -0.28
H 1.24 -0.97 -1.18
H 0.64 1.95 -1.82
H 3.10 -0.55 -2.98
H 2.30 1.24 -4.39
H 3.75 1.72 -2.56
H -2.34 -0.99 0.06
H -1.06 -1.99 -0.62

25
transition state, 270 kJ/mol above the reactant
C -0.34 -0.08 3.76
C -0.91 0.09 2.37
C 0.13 -0.15 1.29
C -0.34 0.10 -0.15
C 0.78 -0.14 -1.13
C 1.00 0.66 -2.20
Si 2.10 0.40 -3.71
C -1.54 -0.81 -0.48
C -2.00 -0.60 -1.86
N -2.34 -0.41 -2.94
H -1.09 0.08 4.53
H 0.48 0.63 3.94
H 0.06 -1.09 3.90
H -1.75 -0.60 2.24
H -1.32 1.10 2.25
H 0.50 -1.18 1.36
H 0.99 0.50 1.47
H -0.67 1.13 -0.24
H 1.38 -1.03 -0.97
H 0.38 1.55 -2.32
H 3.25 -0.48 -3.47
H 2.40 1.67 -4.38
H 2.36 1.16 -2.29
H -2.38 -0.62 0.18
H -1.25 -1.86 -0.37

25
product, 36 kJ/mol relative to the reactant
C -0.68 0.29 3.46
C -1.05 0.08 2.00
C 0.17 0.05 1.10
C -0.12 -0.18 -0.39
C 1.08 0.14 -1.25
C 1.43 1.64 -1.44
Si 0.92 0.77 -2.98
C -0.58 -1.63 -0.61
C -0.98 -1.90 -1.99
N -1.31 -2.10 -3.08
H -1.56 0.37 4.09
H -0.09 1.20 3.58
H -0.08 -0.54 3.83
H -1.62 -0.84 1.91
H -1.71 0.89 1.67
H 0.87 -0.73 1.44
H 0.71 1.00 1.19
H -0.95 0.48 -0.68
H 1.94 -0.48 -1.02
H 0.73 2.34 -0.98
H -0.43 1.02 -3.50
H 1.93 0.41 -3.98
H 2.46 1.92 -1.28
H -1.41 -1.89 0.04
H 0.25 -2.31 -0.36

Bond lengths, start to saddle to product (Å; atoms in order): Si7-H23 1.48, 1.63, 2.57; C5-Si7 2.81, 2.95, 1.85; C6-H23 2.75, 1.45, 1.08


C/C=C(/O)N=C=CCCl → C=C/C(O)=N\C=C\CCl ([1,5] hydrogen shift)

17
reactant, positions in Å
C -0.29 1.80 -0.02
C 0.09 1.49 -1.43
C 0.57 0.32 -1.87
O 0.89 0.13 -3.18
N 0.87 -0.82 -1.09
C 0.21 -1.21 -0.13
C -0.41 -1.74 0.89
C -0.13 -1.31 2.29
Cl -1.48 -0.32 2.97
H 0.23 1.17 0.69
H -1.36 1.67 0.15
H -0.04 2.84 0.20
H 0.01 2.26 -2.18
H 1.38 -0.70 -3.24
H -1.19 -2.46 0.71
H 0.76 -0.69 2.35
H -0.03 -2.15 2.96

17
transition state, 103 kJ/mol above the reactant
C -0.22 1.62 -0.16
C 0.14 1.47 -1.53
C 0.36 0.20 -2.02
O 0.67 0.04 -3.33
N 0.53 -0.86 -1.23
C 0.27 -0.78 0.04
C -0.26 -1.49 1.04
C -0.20 -1.03 2.44
Cl -1.75 -0.22 2.95
H 0.42 0.59 0.37
H -1.19 1.25 0.17
H 0.05 2.56 0.31
H 0.57 2.29 -2.09
H 1.00 -0.86 -3.43
H -0.84 -2.38 0.81
H 0.58 -0.29 2.59
H -0.07 -1.84 3.14

17
product, -71 kJ/mol relative to the reactant
C -0.26 2.26 -0.57
C 0.42 1.69 -1.56
C 0.39 0.25 -1.88
O 0.49 0.05 -3.21
N 0.28 -0.76 -1.12
C 0.30 -0.63 0.27
C -0.28 -1.53 1.07
C -0.25 -1.39 2.54
Cl -1.89 -1.01 3.19
H 0.83 0.22 0.70
H -0.89 1.68 0.09
H -0.22 3.32 -0.41
H 1.00 2.30 -2.25
H 0.48 -0.91 -3.33
H -0.82 -2.36 0.64
H 0.41 -0.58 2.86
H 0.05 -2.31 3.04

Changing bonds at start, saddle and product (Å; atoms numbered as listed): C1-H10 1.09, 1.32, 2.63; C6-H10 2.52, 1.41, 1.09